Loss of water, calculated (gas phase, no zero-point energy; products apart; closed-shell steps only; ±3 kJ/mol)

(barrier, reaction energy; kJ/mol)
B/C(=C(\C)CC)C(C)(O)NC | BC(/C(C)=N\C)=C(\C)CC.O | 175 | +20
C[SiH](C)CC(C)(O)CCl | C=C(CCl)C[SiH](C)C.O | 291 | +68
C/C=C(\N)CCO | C=C/C(N)=C/C.O | 291 | +43
C=C(C)/C=C\C(N)O | C=C(C)/C=C\C=N.O | 203 | +35
CC(=O)CC(O)N(C)O | C/N=C(/O)CC(C)=O.O | 279 | -123